Calculated relative energies of isomers, kJ/mol (electronic energies, gas phase; best shapes found; machine-learned potential, ±1.8 kJ/mol)

CC(O)C(N)=O < CC(=O)C(N)O < C/C(O)=C(\N)O < C=C(O)C(N)O < C[C@@]1(O)N[C@H]1O
0, 54, 101, 110, 161